Computed reactant, transition state and product (gas phase, no zero-point energy; ±1 kcal/mol)

[N-]=[N+]=NCCc1ccc(C(F)(F)F)cc1 → N#N.N=CCc1ccc(C(F)(F)F)cc1 (loss of nitrogen)

Start (Å)
C 0.31 2.02 -0.83
C 0.06 1.75 -2.31
N -1.22 1.07 -2.57
N -2.21 1.64 -2.11
N -3.18 2.07 -1.72
C 0.33 0.76 -0.01
C 1.50 0.01 0.10
C 1.52 -1.18 0.83
C 0.36 -1.62 1.46
C 0.37 -2.92 2.21
F 1.56 -3.18 2.74
F 0.06 -3.95 1.41
F -0.52 -2.92 3.21
C -0.81 -0.88 1.36
C -0.82 0.30 0.63
H 1.27 2.54 -0.74
H -0.46 2.70 -0.44
H 0.82 1.08 -2.71
H 0.10 2.69 -2.87
H 2.41 0.35 -0.38
H 2.43 -1.75 0.92
H -1.71 -1.23 1.85
H -1.74 0.88 0.56

Saddle point (Å), 41.6 kcal/mol above the start
C 0.35 1.98 -0.81
C -0.08 1.75 -2.26
N -1.26 1.08 -2.54
N -2.68 2.27 -1.99
N -3.73 2.55 -1.86
C 0.39 0.72 0.01
C 1.58 0.01 0.16
C 1.62 -1.17 0.88
C 0.46 -1.67 1.45
C 0.48 -2.97 2.19
F 1.68 -3.24 2.71
F 0.17 -4.00 1.38
F -0.40 -2.99 3.19
C -0.74 -0.98 1.31
C -0.77 0.21 0.59
H 1.34 2.45 -0.81
H -0.35 2.69 -0.37
H 0.49 0.89 -2.70
H 0.16 2.62 -2.89
H 2.49 0.41 -0.27
H 2.55 -1.71 1.00
H -1.64 -1.37 1.76
H -1.71 0.74 0.47

Product (Å), -50.7 kcal/mol from the start
C 0.59 1.82 -0.96
C 0.33 1.52 -2.42
N 0.14 0.34 -2.84
N -4.93 3.57 -1.10
N -6.02 3.73 -1.07
C 0.61 0.60 -0.09
C 1.79 -0.09 0.15
C 1.80 -1.23 0.94
C 0.62 -1.68 1.52
C 0.62 -2.92 2.35
F 1.81 -3.15 2.91
F 0.31 -4.01 1.63
F -0.28 -2.86 3.35
C -0.57 -1.00 1.29
C -0.57 0.14 0.49
H 1.55 2.35 -0.90
H -0.17 2.53 -0.63
H -0.02 0.35 -3.85
H 0.32 2.40 -3.07
H 2.71 0.26 -0.30
H 2.73 -1.76 1.12
H -1.49 -1.35 1.75
H -1.50 0.67 0.32

Changing bonds at start, saddle and product (Å; atoms numbered as listed): C2–H18 1.09, 1.12, 1.88; N3–N4 1.23, 1.92, 6.26; N3–H18 2.04, 1.78, 1.02


COC(=O)CNC(=O)C(N)S(C)(=O)=O → COC(=O)CN=C=O.CS(=O)(O)=CN

Start (Å)
N 0.03 -1.46 -2.21
C 1.09 -1.35 -1.22
C 0.62 -1.31 0.23
O 0.67 -2.32 0.91
N 0.08 -0.14 0.65
C -0.50 -0.01 1.95
S 2.08 0.10 -1.63
C 2.67 -0.25 -3.25
O 3.18 0.16 -0.73
O 1.16 1.21 -1.71
C -1.69 0.90 1.90
O -2.09 1.47 0.91
O -2.24 1.02 3.11
C -3.37 1.91 3.17
H -0.43 -2.35 -2.10
H -0.65 -0.73 -2.07
H 1.77 -2.20 -1.30
H 0.08 0.66 0.03
H 0.21 0.38 2.68
H -0.80 -1.00 2.31
H 3.33 -1.11 -3.21
H 3.22 0.64 -3.55
H 1.82 -0.42 -3.91
H -3.68 1.91 4.20
H -4.17 1.54 2.53
H -3.08 2.90 2.85

Saddle point (Å), 67.5 kcal/mol above the start
N -0.00 -1.98 -1.96
C 1.21 -1.85 -1.21
C 0.48 -1.61 1.12
O 0.66 -2.71 1.45
N 0.14 -0.41 1.07
C -0.54 0.16 2.22
S 2.05 -0.46 -1.52
C 2.30 -0.01 -3.21
O 3.31 -0.40 -0.84
O 1.08 0.71 -1.18
C -1.56 1.17 1.76
O -1.72 1.54 0.62
O -2.26 1.62 2.80
C -3.25 2.61 2.48
H 0.03 -2.72 -2.65
H -0.81 -2.12 -1.37
H 1.89 -2.68 -1.07
H 0.59 0.44 -0.35
H 0.18 0.69 2.86
H -1.04 -0.59 2.83
H 3.06 -0.68 -3.60
H 2.63 1.02 -3.25
H 1.36 -0.14 -3.73
H -3.71 2.88 3.42
H -3.99 2.18 1.80
H -2.79 3.47 2.01

Product (Å), +61.0 kcal/mol from the start
N -0.88 -1.52 -2.16
C 0.39 -1.64 -1.51
C 1.61 -1.42 1.69
O 2.09 -2.46 1.47
N 1.19 -0.30 1.86
C 0.17 0.18 2.75
S 1.45 -0.43 -1.70
C 1.81 0.09 -3.36
O 2.69 -0.63 -1.02
O 0.73 0.93 -1.33
C -0.93 0.89 2.00
O -0.99 1.05 0.80
O -1.84 1.35 2.85
C -2.93 2.07 2.24
H -1.02 -2.20 -2.89
H -1.65 -1.56 -1.51
H 0.86 -2.56 -1.20
H 0.21 0.80 -0.51
H 0.59 0.89 3.46
H -0.30 -0.62 3.33
H 2.44 -0.69 -3.79
H 2.32 1.05 -3.34
H 0.86 0.16 -3.90
H -3.56 2.37 3.06
H -3.47 1.42 1.56
H -2.55 2.93 1.70

Changing bonds at start, saddle and product (Å; atoms numbered as listed): C2–C3 1.54, 2.46, 3.43; N5–H18 1.01, 1.71, 2.79; O10–H18 2.13, 1.00, 0.98


N=C=C(/C=C1/CCS1)C(O)Cl → Cl.N=C=C(C=O)/C=C1/CCS1 (loss of hydrogen chloride)

Start (Å)
N -3.10 1.08 2.11
C -2.02 0.79 1.64
C -0.88 0.35 1.11
C -0.80 0.07 -0.32
C 0.28 -0.26 -1.04
C 0.41 -0.54 -2.52
C 1.95 -0.57 -2.52
S 2.00 -0.47 -0.69
C 0.27 0.14 2.04
O 0.01 0.76 3.25
Cl 0.54 -1.65 2.30
H -3.31 2.07 2.20
H -1.73 0.15 -0.86
H -0.03 0.23 -3.16
H -0.02 -1.50 -2.79
H 2.40 -1.48 -2.90
H 2.41 0.30 -2.98
H 1.21 0.47 1.59
H 0.70 0.51 3.87

Saddle point (Å), 21.8 kcal/mol above the start
N -3.08 0.98 2.14
C -2.03 0.82 1.62
C -0.86 0.43 1.04
C -0.82 0.17 -0.40
C 0.27 -0.12 -1.12
C 0.42 -0.40 -2.60
C 1.97 -0.43 -2.57
S 1.98 -0.27 -0.75
C 0.20 0.28 1.94
O 0.08 0.76 3.15
Cl 0.81 -1.91 3.19
H -3.53 1.85 2.39
H -1.76 0.21 -0.93
H 0.00 0.37 -3.24
H -0.00 -1.36 -2.87
H 2.42 -1.36 -2.92
H 2.44 0.42 -3.05
H 1.16 -0.11 1.63
H 0.60 0.11 3.69

Product (Å), -1.4 kcal/mol from the start
N -3.06 1.60 2.00
C -2.08 1.10 1.49
C -1.09 0.38 0.95
C -1.00 0.19 -0.50
C 0.13 -0.04 -1.18
C 0.38 -0.26 -2.65
C 1.92 -0.21 -2.54
S 1.83 -0.14 -0.71
C -0.17 -0.22 1.90
O -0.16 0.01 3.10
Cl 2.11 -1.77 4.13
H -3.06 2.59 2.24
H -1.92 0.26 -1.07
H -0.05 0.50 -3.29
H 0.03 -1.24 -2.99
H 2.44 -1.09 -2.90
H 2.36 0.69 -2.95
H 0.54 -0.95 1.47
H 1.13 -0.97 3.85

Bond lengths, start to saddle to product (Å; atoms in order): C9–Cl11 1.82, 2.59, 3.55; O10–H19 0.96, 1.00, 1.78; Cl11–H19 2.67, 2.09, 1.30